Calculated reaction path (electronic energies, gas phase; ±0.8 kcal/mol)

COC1([O-])C=CC(=O)C=C1Br → COC1=CC(=O)C=CC1=O.[Br-] (loss of bromide)

Reactant (Å):
O 1.63 -1.87 -0.19
C 0.98 -0.75 -0.06
C 0.33 -0.36 -1.38
C -0.99 -0.23 -1.59
C -1.95 -0.36 -0.50
O -3.16 -0.22 -0.67
C -1.42 -0.70 0.83
C -0.10 -0.83 1.02
Br 0.55 -1.28 2.74
H 1.05 -0.29 -2.18
H -1.40 -0.04 -2.58
H -2.14 -0.86 1.62
C 1.26 1.58 0.63
O 1.90 0.37 0.30
H 2.02 2.36 0.64
H 0.80 1.54 1.62
H 0.48 1.86 -0.09

Transition state (Å), 7.7 kcal/mol above it:
O 2.05 -1.95 -0.22
C 1.06 -1.24 -0.24
C 0.52 -0.70 -1.50
C -0.74 -0.27 -1.61
C -1.68 -0.26 -0.45
O -2.86 0.05 -0.64
C -1.12 -0.61 0.82
C 0.21 -0.93 0.94
Br 0.81 -1.61 2.60
H 1.19 -0.75 -2.35
H -1.16 0.06 -2.55
H -1.76 -0.54 1.69
C 0.64 1.75 0.73
O 1.46 0.65 0.79
H 1.25 2.66 0.64
H 0.00 1.86 1.63
H -0.04 1.74 -0.14

Product (Å), at -34.1 kcal/mol:
O 2.41 -0.50 -0.95
C 1.21 -0.58 -0.77
C 0.38 -1.57 -1.51
C -0.93 -1.38 -1.69
C -1.63 -0.25 -1.06
O -2.82 -0.05 -1.29
C -0.88 0.60 -0.14
C 0.45 0.41 0.05
Br 0.62 -2.14 1.78
H 0.93 -2.39 -1.95
H -1.54 -2.05 -2.28
H -1.44 1.34 0.40
C 0.57 1.72 1.96
O 1.23 1.12 0.86
H 1.36 2.13 2.59
H 0.01 0.96 2.50
H -0.09 2.53 1.64

Changing bonds at start, saddle and product (Å; atoms numbered as listed): C2-O14 1.49, 2.19, 2.36; C8-Br9 1.89, 1.90, 3.09; C8-O14 2.44, 2.02, 1.33